Addition: 21 computed examples (gas phase, electronic energies; relative to separate molecules; closed-shell steps only; machine-learned potential, ±0.04 eV)

barrier, reaction energy in eV
C/[NH+]=C/[BH-](C)Cl.CC(C)(N)C=O>>C[BH-](Cl)/C=[N+](/C)C(O)C(C)(C)N  2.04  -0.60
C=COCCCl.O=C1OCC1=S>>O=C1OC=C1SCCOCCCl  1.44  -0.38
C/N=c1\ncos1.CC1(C)C=CC1>>CN[C@@]1([C@@H]2C=CC2(C)C)N=COS1  1.93  -0.58
C=COCBr.CC1=CC1(F)S>>CC1=C[C@@]1(F)S[C@H](C)OCBr  1.60  -1.20
CC1CSN1F.OC=C=S>>O/C=C(/S)CC1CSN1F  1.95  -1.49
N=C(N)CCS.N=C=CC(S)Br>>N=C(CCS)NC(=N)CC(S)Br  1.49  -1.57
C#COC(=N)Cl.O/C(F)=N/CS>>N=C(Cl)O/C=C/C(O)(F)/N=C/S  1.63  -2.25
NSN1C=CC1.ON/C=C/S>>NSN1CC(C(C=S)NO)C1  0.98  -1.25
C#CPC.CC(=O)[SiH2]N>>CP/C=C/[SiH](N)C(C)=O  1.71  -1.81
C=C1NC1C#N.CONCN>>CONCN[C@@]1(C)N[C@@H]1C#N  2.01  -1.41
C#CPC.CC(=O)[SiH2]N>>CP=C=CC(C)(O)[SiH2]N  0.92  -0.87
C=C1COC1=O.C[C@@H]1P[C@]1(O)P>>C[C@@H]1P(CC2=C(O)OC2)[C@]1(O)P  2.37  -0.04
C/C=C(/N)P.CPC(C)=C=N>>CP[C@@](C)(C=N)[C@@H](C)C(=N)P  1.83  -1.12
C/C(O)=C/CN.CP(C)C=O>>C/C(O)=C(/CN)C(O)P(C)C  2.56  -0.56
C=C=C=C(C)S.N=CC1(O)CO1>>C#C/C(NCC1(O)CO1)=C(/C)S  1.22  -0.96
C/C=C1/OP1C.NC(N=O)NS>>CCC1(O/N=C(\N)NS)OP1C  1.17  -2.30
C=C=CC#CS.N#CCC(N)O>>C=C=CC(=C=S)C(=N)CC(N)O  1.01  -0.98
N=C(N)CCS.N=C=CC(S)Br>>N=C[C@@H](NC(=N)CCS)[C@@H](S)Br  2.04  -1.09
CCc1cnno1.NC#CC=O>>CCC1=CN(C(=C=N)C=O)NO1  1.81  0.52
F/C=C\C1BC1.OC1=NC1>>OC1=CN1[C@@H](F)C[C@H]1BC1  1.98  0.53
C=C=CC#CS.N#CCC(N)O>>C/C(=C\C#CS)N=C=CC(N)O  1.98  -0.49